Computed reactions and their energies (electronic energies, gas phase; relative to separate molecules; closed-shell steps only; machine-learned potential, ±0.02 eV)

reactant: C=C/C(OCC)=C(\CC)NN
product: C/C=C(/OCC)C1(NN)CC1
reaction energy: 0.36 eV

reactant: C=C/C(OCC)=C(\CC)NN
product: CCOC1=CC[C@H](C)[C@@H]1NN
reaction energy: -0.54 eV

reactant: C=CCCl.C=CO
product: CC(CCl)CC=O
reaction energy: -1.54 eV

reactant: C=CCCl.C=CO
product: O=CCCCCCl
reaction energy: -1.45 eV

reactant: C=CCCl.C=CO
product: CC(O)C/C=C\Cl
reaction energy: -1.09 eV

reactant: C=CCCl.C=CO
product: CC(O)C/C=C/Cl
reaction energy: -1.05 eV

reactant: C=CCCl.C=CO
product: OCCC/C=C/Cl
reaction energy: -0.90 eV

reactant: C=CCCl.C=CO
product: C=CCCC(O)Cl
reaction energy: -1.16 eV

reactant: C=CCCl.C=CO
product: C=COC(C)CCl
reaction energy: -0.79 eV

reactant: C=CCCl.C=CO
product: C=COCCCCl
reaction energy: -0.79 eV

reactant: C#CC/C=C/CCl.C1=CCC=C1
product: C#CCCC(CCl)C1C=CC=C1
reaction energy: -1.02 eV

reactant: C#CC/C=C/CCl.C1=CCC=C1
product: C=C(C/C=C/CCl)C1C=CC=C1
reaction energy: -1.58 eV